Easiest reactions found, calculated (gas phase, electronic energies; relative to separate molecules; products in contact; machine-learned potential, ±4 kJ/mol)

reaction, reaction energy, barrier (kJ/mol)
NC1=CCSN1.O=CCC(F)=S >> N=C1NSC[C@H]1[C@](F)(S)CC=O  -106  31
NC1=CCSN1.O=CCC(F)=S >> NC1=[NH+]SCC1.O=C/C=C(\F)[S-]  -65  77
NC1=CCSN1.O=CCC(F)=S >> NC1=CCSN1C(F)(S)CC=O  -56  77
NC1=CCSN1.O=CCC(F)=S >> O=CCC(F)(S)NC1=CCSN1  -61  101
NC1=CCSN1.O=CCC(F)=S >> N=C1NSC[C@H]1S[C@@H](F)CC=O  -90  108
NC1=CCSN1.O=CCC(F)=S >> NC1(OCCC(F)=S)C=CSN1  -53  126